Calculated reactions, lowest barriers found (gas phase, no zero-point energy; relative to separate molecules; from a machine-learned potential, ±0.7 kcal/mol)

C=C=O.Nc1ccccc1
→ CC(=O)C1C=CC=CC1=N: Ea = 35 kcal/mol, reaction energy 0 kcal/mol
→ CC(=O)Nc1ccccc1: Ea = 40 kcal/mol, reaction energy -38 kcal/mol
→ NC1=C[C@H]2C=C[C@@H]1CC2=O: Ea = 46 kcal/mol, reaction energy -4 kcal/mol
→ NC1=C[C@H]2C=C[C@@H]1C(=O)C2: Ea = 46 kcal/mol, reaction energy -3 kcal/mol